Calculated reactions, lowest barriers found (gas phase, no zero-point energy; products apart; closed-shell steps only; ±3 kJ/mol)

reaction, barrier, reaction energy (kJ/mol)
C=C(Cl)C(=C)C(C)CC -> C=C.C=C(Cl)/C(C)=C/C | 237 | 97
C=C(Cl)C(=C)C(C)CC -> C#CC(=C)C(C)CC.Cl | 280 | 125
C=C(Cl)C(=C)C(C)CC -> C=C(Cl)[C@@H]1CCC[C@@H]1C | 416 | -60